Lowest calculated barriers found (electronic energies, gas phase; products apart)

reaction, reaction energy, barrier (kJ/mol)
BC(/C=C(/C)P)OCC -> B/C=C/C(C)=P.CCO | +17 ± 3 | 187 ± 3
BC(/C=C(/C)P)OCC -> BC(O)/C=C(/C)P.C=C | +79 ± 3 | 296 ± 3
BC(/C=C(/C)P)OCC -> BC(C=C=P)OCC.C | +116 ± 3 | 423 ± 9